Calculated reaction energies (gas phase, no zero-point energy; reactants and products apart; closed-shell steps only; machine-learned potential)

reactant: C#CC(N)F.OCOCCF
product: C=C(OCOCCF)C(N)F
reaction energy: -129 ± 3 kJ/mol

reactant: C#CC(N)F.OCOCCF
product: NC(F)/C=C/OCOCCF
reaction energy: -132 ± 3 kJ/mol

reactant: C#CC(N)F.OCOCCF
product: NC(F)/C(=C/F)CCOCO
reaction energy: -181 ± 3 kJ/mol

* * *

reactant: C=C(S)C(=O)C(C)C
product: CC(C)/C(O)=C1\CS1
reaction energy: 75 ± 2 kJ/mol

reactant: C=C(S)C(=O)C(C)C
product: CC(C)C1=C(S)CO1
reaction energy: 111 ± 2 kJ/mol

reactant: C=C(S)C(=O)C(C)C
product: CC(=S)C(=O)C(C)C
reaction energy: -4 ± 2 kJ/mol

reactant: C=C(S)C(=O)C(C)C
product: CC(=S)C(O)=C(C)C
reaction energy: 15 ± 2 kJ/mol

reactant: C=C(S)C(=O)C(C)C
product: C=C(S)C(O)=C(C)C
reaction energy: 52 ± 2 kJ/mol

reactant: C=C(S)C(=O)C(C)C
product: C#CC(=O)C(C)C.S
reaction energy: 163 ± 2 kJ/mol

* * *

reactant: C#Cc1ccc(N)cc1
product: C#CC1=CCC(=N)C=C1
reaction energy: 118 ± 3 kJ/mol

* * *

reactant: C=C(O)C(=O)S.NC#CCNS
product: [NH2+]=C=C(CNS)C/C(O)=C(/[O-])S
reaction energy: 52 ± 4 kJ/mol

reactant: C=C(O)C(=O)S.NC#CCNS
product: N/C(=C\CNS)CC(=O)C(=O)S
reaction energy: -201 ± 4 kJ/mol

reactant: C=C(O)C(=O)S.NC#CCNS
product: C=C(O)C(O)(S)C(=C=N)CNS
reaction energy: -65 ± 4 kJ/mol

reactant: C=C(O)C(=O)S.NC#CCNS
product: C=C(O)C(O)(S)NC#CCNS
reaction energy: 4 ± 4 kJ/mol

* * *

reactant: CCC(C)(CC=S)O/N=C/N
product: CCC(C)(CC=S)ONC=N
reaction energy: 35 ± 3 kJ/mol

reactant: CCC(C)(CC=S)O/N=C/N
product: CC/C(C)=C/C=S.NCN=O
reaction energy: 144 ± 3 kJ/mol

reactant: CCC(C)(CC=S)O/N=C/N
product: CC/C(C)=C\C=S.NCN=O
reaction energy: 144 ± 3 kJ/mol

reactant: CCC(C)(CC=S)O/N=C/N
product: C=C(CC)CC=S.NCN=O
reaction energy: 173 ± 3 kJ/mol

* * *

reactant: CNBCC(C)(C)OC
product: CNBC=C(C)C.CO
reaction energy: 64 ± 3 kJ/mol

reactant: CNBCC(C)(C)OC
product: B=NC.COC(C)(C)C
reaction energy: 132 ± 3 kJ/mol

reactant: CNBCC(C)(C)OC
product: C=C(C)OC.CBNC
reaction energy: 80 ± 3 kJ/mol

* * *

reactant: CC/C(S)=C(\Cl)CC
product: CCC(=S)C(Cl)CC
reaction energy: -4 ± 2 kJ/mol

reactant: CC/C(S)=C(\Cl)CC
product: C.C=C(Cl)C(=S)CC
reaction energy: 84 ± 2 kJ/mol

reactant: CC/C(S)=C(\Cl)CC
product: CC.CCC(Cl)=C=S
reaction energy: 125 ± 2 kJ/mol

* * *

reactant: CSC(=O)CCl.OC1C/C1=C/Cl
product: CS[C@@](O)(CCl)O[C@@H]1C/C1=C/Cl
reaction energy: -15 ± 4 kJ/mol

reactant: CSC(=O)CCl.OC1C/C1=C/Cl
product: CS[C@@](O)(CCl)[C@@H](Cl)C1=C[C@H]1O
reaction energy: -4 ± 4 kJ/mol

* * *

reactant: C#CC(C)C
product: CC1(C)C=C1
reaction energy: 84 ± 1 kJ/mol

reactant: C#CC(C)C
product: C=C1CC1C
reaction energy: 24 ± 1 kJ/mol

reactant: C#CC(C)C
product: C#C.C=CC
reaction energy: 120 ± 1 kJ/mol

* * *

reactant: C1OC2NN12.N/C=C\Cl
product: N[C@@H](CCl)N1[C@@H]2OCN21
reaction energy: -84 ± 3 kJ/mol

* * *

reactant: C[C@@H]1OC[C@H]2CC[C@]1(C)C2
product: C=C[C@]1(C)CC[C@H](CO)C1
reaction energy: 63 ± 2 kJ/mol

reactant: C[C@@H]1OC[C@H]2CC[C@]1(C)C2
product: CC[C@]1(C)CC[C@H](C=O)C1
reaction energy: 5 ± 2 kJ/mol

reactant: C[C@@H]1OC[C@H]2CC[C@]1(C)C2
product: C=COC[C@H]1CC[C@H](C)C1
reaction energy: 77 ± 2 kJ/mol

reactant: C[C@@H]1OC[C@H]2CC[C@]1(C)C2
product: C[C@@H]1OC[C@H]2C[C@@H]1[C@@H](C)C2
reaction energy: 9 ± 2 kJ/mol

* * *

reactant: CCC(C)(CC=O)NC
product: CCC(C)(/C=C/O)NC
reaction energy: 37 ± 3 kJ/mol

reactant: CCC(C)(CC=O)NC
product: C.[CH2-]/[NH+]=C(/CC)CC=O
reaction energy: 190 ± 3 kJ/mol

reactant: CCC(C)(CC=O)NC
product: CC[C@@]1(C)C[C@@H](O)N1C
reaction energy: 22 ± 3 kJ/mol

reactant: CCC(C)(CC=O)NC
product: C.CC/C(CC=O)=N/C
reaction energy: 54 ± 3 kJ/mol